Computed activation energies (gas phase, no zero-point energy; relative to separate molecules; closed-shell steps only)

CCO.NCC1CO1

| product | barrier (kJ/mol) |
|---|---|
| CCOCC(O)CN | 195 ± 2 |
| CCOCC1CO1.N | 335 ± 2 |


CCO.OCC1CO1

| product | barrier (kJ/mol) |
|---|---|
| CC(O)CO.CC=O | 246 ± 1 |
| CC[C@H](O)[C@@H]1CO1.O | 412 ± 8 |


CCO.ClCC1CO1

| product | barrier (kJ/mol) |
|---|---|
| CCOCC(O)CCl | 186 ± 2 |
| CCOC(CO)CCl | 197 ± 2 |
| CC(O)CCl.CC=O | 231 ± 2 |
| CCOCOCCCl | 314 ± 2 |


C#CC1CO1.CCO

| product | barrier (kJ/mol) |
|---|---|
| C#CC(CO)OCC | 181 ± 1 |
| C=C(OCC)C1CO1 | 187 ± 1 |
| CCO/C=C/C1CO1 | 189 ± 1 |
| C#CC(O)COCC | 199 ± 2 |
| CC/C=C(\O)C1CO1 | 321 ± 2 |
| C=C(CCO)C1CO1 | 331 ± 1 |


C=CCC1CO1.C=[O+][O-]

| product | barrier (kJ/mol) |
|---|---|
| C1C[C@H](C[C@@H]2CO2)OO1 | -8 ± 2 |
| C1C[C@H](C[C@H]2CO2)OO1 | -2 ± 2 |
| C1OOCC1CC1CO1 | 3 ± 2 |
| C=CC[C@H]1O[C@@H]1COO | 83 ± 2 |
| C=CCC1(COO)CO1 | 89 ± 2 |
| C=CCC1COOCO1 | 90 ± 2 |
| C=CCC1COCOO1 | 109 ± 2 |
| C=CCC=O.C=O.C=O | 197 ± 9 |


COC1CO1.O=CO

| product | barrier (kJ/mol) |
|---|---|
| COC1CO1.O.[C-]#[O+] | 247 ± 1 |
| OC(O)COC1CO1 | 345 ± 1 |


NC(=O)C1CO1.O=CO

| product | barrier (kJ/mol) |
|---|---|
| N[C@](O)(OC=O)[C@H]1CO1 | 55 ± 3 |
| N=C(OC(O)O)C1CO1 | 91 ± 3 |
| N[C@](O)(OC=O)[C@@H]1CO1 | 100 ± 3 |
| NC(=O)C(CO)OC=O | 187 ± 3 |
| N/C(OC(O)O)=C1/CO1 | 213 ± 3 |


C1CC(C2CO2)C1.O=CO

| product | barrier (kJ/mol) |
|---|---|
| C1CC(C2CO2)C1.O.[C-]#[O+] | 271 ± 2 |
| O=C(O)C(CO)C1CCC1 | 282 ± 2 |
| OC(O)C1(C2CO2)CCC1 | 328 ± 2 |
| O[C@H]1CC[C@@H]([C@H]2CO2)CO1 | 332 ± 9 |
| OC(O)[C@H]1CC[C@@H]1[C@H]1CO1 | 337 ± 2 |


C#[N+][O-].C1CC1C1CO1

| product | barrier (kJ/mol) |
|---|---|
| C#N.[O-][O+]1CC1C1CC1 | 263 ± 3 |
| [CH]NOC(C=O)C1CC1 | 265 ± 3 |


C#[N+][O-].OCCC1CO1

| product | barrier (kJ/mol) |
|---|---|
| O/N=C\OCCC1CO1 | 121 ± 3 |
| OCCC1OCC=NO1 | 217 ± 3 |
| [CH]N1OCC(CCO)O1 | 234 ± 3 |


C#[N+][O-].ClC1CO1

| product | barrier (kJ/mol) |
|---|---|
| O=[N+]=CCC([O-])Cl | 107 ± 2 |
| O=CCO/N=C\Cl | 137 ± 2 |
| ClC1CO1.[C-]#[N+]O | 183 ± 2 |


C#[N+][O-].c1csc(C2CO2)c1

| product | barrier (kJ/mol) |
|---|---|
| C1=NOC(c2cccs2)OC1 | 200 ± 4 |
| C1=CC23C=NOCC2O[S+]3[CH-]1 | 210 ± 4 |